[1,5] shift of a group, calculated reaction energy and barrier (gas phase, no zero-point energy; closed-shell steps only)

reaction energy, barrier in kcal/mol
- C=CC(=C=CCl)OCC → C#C/C(=C\CCl)OCC: 2.2 ± 0.6, 38.4 ± 0.6
- O=C1C(Cl)=CC12CC2 → ClC1=C2OCCC2=C1: 51.7 ± 0.6, 78.5 ± 2.1
- C#C/C(C)=C(\C)CCl → C=C(C)C(C)=C=CCl: -0.6 ± 0.6, 60.1 ± 0.6
- NC1=NC(F)=C(F)ONC1S → NC1=CNOC(F)(S)C(F)=N1: -4.0 ± 0.8, 48.8 ± 0.8
- CC/N=C(\C(C)=O)C(C)Br → C=N/C(=C(/C)OC)C(C)Br: 25.5 ± 0.7, 75.6 ± 0.7
- C=C(C)/C(C)=C1/C(=C)C1N → C=C=C1C(C)=C(C)CC1N: -33.2 ± 0.7, 33.5 ± 0.7
- NC(C=O)/C=N\C(=O)Cl → N/C=C/N=C(/Cl)OC=O: 5.0 ± 0.7, 41.2 ± 0.7
- CC1=NC=CC(O)O1 → CC1(O)N=CC=CO1: 3.3 ± 0.6, 56.9 ± 0.6
- C#CC1=CC(=O)C1(C)C → CC1(C)C=C=C1C=C=O: 65.8 ± 2.0, 93.5 ± 2.0
- NC1=NC(F)=C(F)ONC1S → N[C@@]1(/N=C(/F)C(=O)F)N[C@H]1S: -29.6 ± 0.8, 13.6 ± 0.8
- S=C/N=C1\CN1 → N=C1CSC=N1: -48.7 ± 0.4, 15.0 ± 0.4
- C/C=C1\C=NC(C)C1 → C/C=N/C=C1\CC1C: 36.5 ± 0.6, 74.9 ± 0.6